[1,4] shift of a group, calculated (gas phase, electronic energies; closed-shell steps only)

(barrier, reaction energy; kJ/mol)
- C[C@H](N)C(=O)[C@H]1C=N1 → CC1[NH2+]C=NC=C1[O-]: 226 ± 3, 5 ± 2
- C#CN(N)CF → C=[N+](N)/[C-]=C\F: 274 ± 2, 113 ± 2
- CC1=C(C)C(O)(Cl)S[C]1 → Cc1c(O)sc(Cl)c1C: 181 ± 9, -214 ± 3
- C=C/N=C(/F)Cl → F[C]/N=C\CCl: 276 ± 2, 163 ± 2
- CO/C(=N/N)SCCl → CO/C([S-])=N/[NH2+]CCl: 211 ± 2, 18 ± 2
- COP(OC)OC[N+](=O)[O-] → COP(=O)(OC)OCN=O: 151 ± 9, -206 ± 3